Computed reactions and their energies (gas phase, no zero-point energy; reactants and products apart; machine-learned potential)

reactant: C/C=C1\C[C@](C)(O)[C@@H]1C
product: C=C(CC)C(C)C(C)=O
reaction energy: -62 ± 2 kJ/mol

reactant: C/C=C1\C[C@](C)(O)[C@@H]1C
product: C/C=C(\C)C(C)C(C)=O
reaction energy: -68 ± 2 kJ/mol

reactant: C/C=C1\C[C@](C)(O)[C@@H]1C
product: C.C/C=C1\CC(=O)C1C
reaction energy: +39 ± 2 kJ/mol

reactant: CC1=C(F)N(C)N1.NC1=COC1=O
product: C[N+]1=C(F)[C@](C)([C@@H]2OC([O-])=C2N)N1
reaction energy: +18 ± 4 kJ/mol

reactant: CC1=C(F)N(C)N1.NC1=COC1=O
product: CC1=[NH+]N(C)[C@]1(F)[C@@H]1OC([O-])=C1N
reaction energy: -3 ± 9 kJ/mol